Calculated relative energies of isomers, kcal/mol (electronic energies, gas phase; best shapes found)

| isomer | energy |
|---|---|
| CCO/C(=N/C)C(=O)F | 0.0 |
| CCO/C(=N\F)C(C)=O | 47.9 ± 0.6 |
| CCOC(=C=O)N(C)F | 78.0 ± 0.6 |

---

| isomer | energy |
|---|---|
| O=CN1CC=COC1 | 0.0 |
| C=C1CN(C=O)CO1 | 4.1 ± 0.6 |
| C#CCN(C=O)CO | 27.7 ± 0.6 |
| C=C=CO/C=N\CO | 49.5 ± 0.6 |

---

| isomer | energy |
|---|---|
| C=C(C)C(F)=S | 0.0 |
| C/C(C=S)=C\F | 5.2 ± 0.4 |
| C=C(C=S)CF | 10.9 ± 0.4 |
| CC(=C=S)CF | 12.4 ± 0.4 |
| CC1=C(S)C1F | 31.7 ± 0.4 |
| FCC1=C(S)C1 | 43.3 ± 0.4 |

---

| isomer | energy |
|---|---|
| CC(=O)n1ccc(=O)cc1 | 0.0 |
| O=CCn1ccc(=O)cc1 | 20.0 ± 0.7 |
| O=CCC1C=NC=CC1=O | 28.6 ± 0.7 |
| O=c1ccn(C2CO2)cc1 | 38.6 ± 0.7 |

---

| isomer | energy |
|---|---|
| N#CCn1ccc(=O)cc1 | 0.0 |
| C=C=NC1C=NC=CC1=O | 39.8 ± 0.7 |
| N#CCN1C=C=C(O)C=C1 | 41.4 ± 0.7 |
| N#C/C=[N+]1\C=CC([O-])=CC1 | 58.8 ± 2.2 |

---

| isomer | energy |
|---|---|
| Cc1c[nH]c(=S)c(C)c1 | 0.0 |
| Cc1cnc(S)c(C)c1 | 2.1 ± 0.6 |
| C/C=C/C(C)=C\N=C=S | 29.5 ± 0.6 |
| CC1=CC(C)C(=S)N=C1 | 30.1 ± 0.6 |
| C=C/C=C(/C)CN=C=S | 36.5 ± 0.6 |

---

| isomer | energy |
|---|---|
| CC(=O)C(O)CC(F)=S | 0.0 |
| CC(=O)S[C@@]1(F)C[C@@H]1O | 15.3 ± 0.6 |
| CC(=S)OC/C(F)=C/O | 15.8 ± 0.6 |

---

| isomer | energy |
|---|---|
| O=CN1C=CCSC1 | 0.0 |
| C=C1CN(C=O)CS1 | 5.1 ± 0.6 |
| C#CCN(C=O)CS | 36.4 ± 0.6 |
| C#CCNCSC=O | 46.2 ± 0.6 |
| C=C=CO/C=N\CS | 58.3 ± 0.6 |

---

| isomer | energy |
|---|---|
| CN(C=O)CS(C)=O | 0.0 |
| CN1CS(=O)CC1O | 8.6 ± 0.6 |
| CN(C=O)[CH-][S+](C)O | 24.8 ± 0.6 |
| [CH2-][S+](O)CN(C)C=O | 29.9 ± 0.6 |
| [CH2-][S+]1CN(C)C(O)O1 | 34.1 ± 0.6 |

---

| isomer | energy |
|---|---|
| CC1(Cl)NCNC1=N | 0.0 |
| C=C1NCNC1(N)Cl | 11.7 ± 0.6 |
| C=NC(N)(Cl)C(=C)N | 22.0 ± 0.6 |